Calculated start, saddle point and product (gas phase, electronic energies; ±2 kJ/mol)

C#CC#CCS → C=C=C=C1CS1

Start (Å)
C 2.31 2.44 0.46
C 1.42 1.63 0.37
C 0.41 0.70 0.28
C -0.48 -0.11 0.20
C -1.53 -1.10 0.08
S -1.06 -2.50 -1.01
H 3.10 3.15 0.53
H -2.43 -0.64 -0.34
H -1.78 -1.50 1.06
H 0.16 -2.04 -1.30

Saddle point (Å), 233 kJ/mol above the start
C 1.92 0.96 -0.27
C 1.02 1.47 0.47
C -0.22 1.20 0.88
C -0.97 0.25 0.65
C -1.55 -0.97 0.16
S -0.03 -1.39 -0.80
H 2.91 1.11 -0.64
H -2.42 -0.83 -0.48
H -1.75 -1.71 0.94
H 1.22 -0.08 -0.58

Product (Å), -1 kJ/mol from the start
C 2.43 1.39 -0.25
C 1.33 0.66 -0.18
C 0.28 -0.04 -0.12
C -0.81 -0.77 -0.06
C -2.15 -0.90 0.49
S -1.54 -2.24 -0.62
H 2.50 2.32 0.29
H -2.94 -0.28 0.08
H -2.25 -1.18 1.53
H 3.27 1.07 -0.84

Bond lengths, start to saddle to product (Å; atoms in order): S6–H10 1.33, 1.82, 5.84; C1–H10 5.27, 1.30, 1.08; C4–S6 2.74, 2.38, 1.74


C=NNC/C(F)=N\C(C)=O → C=NN/C=C(F)/N=C(/C)O ([1,5] hydrogen shift)

Start (Å)
C -1.50 1.87 -1.57
N -0.86 1.43 -0.56
N 0.44 1.87 -0.40
C 1.23 0.91 0.33
C 1.33 -0.42 -0.37
F 1.90 -0.28 -1.58
N 0.94 -1.56 -0.04
C 0.33 -1.74 1.22
C -1.14 -2.01 1.13
O 0.97 -1.73 2.25
H -2.53 1.57 -1.68
H -1.05 2.53 -2.32
H 0.87 2.14 -1.28
H 0.80 0.76 1.32
H 2.24 1.31 0.45
H -1.54 -2.24 2.12
H -1.33 -2.84 0.45
H -1.63 -1.13 0.72

Saddle point (Å), 145 kJ/mol above the start
C -0.70 3.08 -1.75
N -0.51 2.28 -0.77
N 0.80 2.00 -0.43
C 0.94 0.71 0.15
C 0.62 -0.43 -0.62
F 0.39 -0.25 -1.91
N 0.33 -1.64 -0.18
C -0.17 -1.69 1.07
C -0.81 -2.97 1.49
O -0.22 -0.71 1.87
H -1.72 3.34 -1.98
H 0.11 3.50 -2.34
H 1.46 2.22 -1.17
H 0.12 0.25 1.17
H 1.76 0.60 0.84
H -0.69 -3.13 2.55
H -0.40 -3.80 0.91
H -1.87 -2.90 1.27

Product (Å), 46 kJ/mol from the start
C -0.01 4.01 -1.17
N 0.16 3.02 -0.38
N 0.65 1.87 -0.92
C 0.47 0.72 -0.17
C 0.45 -0.51 -0.71
F 0.53 -0.60 -2.05
N 0.48 -1.75 -0.10
C -0.34 -2.02 0.84
C -0.31 -3.33 1.54
O -1.29 -1.20 1.33
H -0.35 4.94 -0.74
H 0.20 3.96 -2.24
H 0.57 1.77 -1.92
H -1.30 -0.39 0.79
H 0.46 0.86 0.90
H -0.03 -3.18 2.59
H 0.40 -3.98 1.06
H -1.30 -3.77 1.53

Changing bonds at start, saddle and product (Å; atoms numbered as listed): C4–H14 1.09, 1.39, 2.29; O10–H14 2.66, 1.24, 0.97